Isomers, calculated energies in kJ/mol (gas phase, electronic energies; best shapes found; ±3 kJ/mol)

| isomer | energy |
|---|---|
| CC/C(N=C=O)=C(/C)O | 0 |
| CCC1=C(O)COC1=N | 12 |
| C=C(O)C(CC)N=C=O | 13 |
| CCC1(C(C)=O)NC1=O | 94 |
| C=C(O)C1(CC)NC1=O | 148 |

| isomer | energy |
|---|---|
| CCC(O)/C(N)=N/N(C)C | 0 |
| CCN(/C(N)=C/O)N(C)C | 96 |
| CC[NH+](/C([NH-])=C/O)N(C)C | 261 |